[R]C1=CC(=O)OC1=O with silane (addition): calculated barriers for 8 substituents R (gas phase, no zero-point energy; relative to separate molecules; closed-shell steps only; lowest routes found; machine-learned potential, ±3 kJ/mol)

R = acetyl: CC(=O)C1=CC(=O)OC1=O.[SiH4] → CC(=O)C1C=C(O[SiH3])OC1=O

barrier, reaction energy (kJ/mol)
methoxy: 282, -91
methylsulfonyl: 269, -162
chloro: 291, -126
propynyl: 300, -100
nitro: 276, -162
2-oxopropyl: 284, -120
acetyl: 292, -125
2-thienyl: 299, -95